Calculated relative energies of isomers, kJ/mol (gas phase, no zero-point energy; best shapes found; machine-learned potential, ±1.8 kJ/mol)

O=C1CCCN1  0
CC1CNC1=O  77
C=CCC(=N)O  100
CC1CN=C1O  144
C=C(O)C1CN1  203
NCC1CC1=O  231
O[C@]12C[C@H]1CN2  250